Loss of acetaldehyde, calculated (gas phase, electronic energies; products apart; closed-shell steps only; from a machine-learned potential)

(barrier, reaction energy; kJ/mol)
- CCC[Si](C)(C)OCC → CC=O.CCC[SiH](C)C: 326 ± 3, 190 ± 3
- C=COC(C)(CS)C(C)(C)C → C=C(CS)C(C)(C)C.CC=O: 179 ± 3, 17 ± 3
- CCCOC(C)Br → CC=O.CCCBr: 278 ± 2, 37 ± 2
- CC(=C=C=O)N1OC1C → CC1=NC1=C=O.CC=O: 93 ± 3, -4 ± 3
- CCOC(C#CN)CC → CC=O.CCC=C=CN: 196 ± 3, 13 ± 3
- C=C(OC#N)C(C)OCC → C/C=C(/C)OC#N.CC=O: 203 ± 3, 14 ± 3
- C/N=C/OCCC(C)O → CC=O.CCO/C=N/C: 400 ± 3, 73 ± 3
- C=COC(C)(CS)C(C)(C)C → C/C(=C\S)C(C)(C)C.CC=O: 174 ± 3, 3 ± 3
- CO[C@H](O[C@H](C)Cl)C(=O)N=O → CC=O.COC1ON(Cl)C1=O: 186 ± 9, 105 ± 9
- CC(=O)N1CCCC1 → C1=NCCC1.CC=O: 354 ± 2, 144 ± 2
- COC#CC(C)O → C#COC.CC=O: 324 ± 1, 62 ± 1
- CC(=O)OC(CO)CO → CC=O.O=C(CO)CO: 322 ± 2, 111 ± 2